Calculated reactions, lowest barriers found (electronic energies, gas phase; relative to separate molecules; products apart, ions in contact; closed-shell steps only)

reaction, barrier, reaction energy (kJ/mol)
C=CC1SONC1=N >> C/C=C/SONC#N  193 ± 2  40 ± 2
C=CC1SONC1=N >> C=CC1SON=C1N  199 ± 2  -47 ± 2
C=CC1SONC1=N >> C1CC2SON=C2N1  288 ± 9  -72 ± 2
CC(Cl)(Cl)[C@H]1N[C@]12CN2 >> C/C(Cl)=C/NC1=NC1.Cl  250 ± 3  -17 ± 3
CC(Cl)(Cl)[C@H]1N[C@]12CN2 >> CC(Cl)(Cl)[C@H]1N[C@H]1C=N  272 ± 3  -78 ± 3
CC(Cl)(Cl)[C@H]1N[C@]12CN2 >> CC(Cl)(Cl)C1N=C1CN  274 ± 3  -61 ± 3
CC(Cl)(Cl)[C@H]1N[C@]12CN2 >> CC(Cl)(Cl)CNC1=NC1  373 ± 3  -73 ± 3
CC(Cl)(Cl)[C@H]1N[C@]12CN2 >> CC(Cl)(Cl)C(N)C1=CN1  382 ± 3  89 ± 3
C=C(C)CC=N.[CH2-][S+](C)C >> C=C(C)/C=C/[NH-].C[S+](C)C  81 ± 3  -4 ± 3
C=C(C)CC=N.[CH2-][S+](C)C >> C=C(C)CCNC[S+]([CH2-])C  227 ± 3  -50 ± 3
CCO/C=C\Cl.COC1C2=C1N2 >> CCO[C@H]1[C@@H](Cl)[C@@]12N[C][C@@H]2OC  44 ± 4  -267 ± 4